Lowest calculated barriers found (gas phase, electronic energies; reactants and products apart; closed-shell steps only; machine-learned potential)

Reactions of C#CCC1CC=CC(=O)C1
* C=C1C[C@H]2C=C[C@@H]1C(=O)C2, energy change -24.0 ± 0.4 kcal/mol   barrier 96.2 ± 0.5 kcal/mol

---

Reactions of CO[C@](C)(CS)[C@H](N)F
* C/C(=C/S)C(N)F.CO, energy change 14.4 ± 0.6 kcal/mol   barrier 69.2 ± 0.6 kcal/mol
* C=C(CS)C(N)F.CO, energy change 15.1 ± 0.6 kcal/mol   barrier 69.4 ± 0.6 kcal/mol
* C/C(CS)=C(\N)F.CO, energy change 15.4 ± 0.6 kcal/mol   barrier 74.1 ± 0.6 kcal/mol
* CN[C@H](F)[C@](C)(O)CS, energy change -9.3 ± 0.6 kcal/mol   barrier 78.0 ± 0.7 kcal/mol
* C=S.CO[C@@H](C)[C@H](N)F, energy change 24.6 ± 0.6 kcal/mol   barrier 78.6 ± 0.7 kcal/mol
* COC(C)CS.N=CF, energy change 17.1 ± 0.6 kcal/mol   barrier 107.7 ± 0.6 kcal/mol

---

Reactions of CCC[C@]1(C#N)C=C[C@H]1C
* C/C=C/C=C(\C#N)CCC, energy change -14.4 ± 0.7 kcal/mol   barrier 30.3 ± 0.7 kcal/mol
* C/C=C\C=C(\C#N)CCC, energy change -11.9 ± 0.7 kcal/mol   barrier 39.4 ± 0.7 kcal/mol
* C=CC.CC1C=CC1=C=N, energy change 53.2 ± 0.7 kcal/mol   barrier 72.5 ± 0.7 kcal/mol

---

Reactions of CN/N=C(\C)C(C)F
* C=C/C(C)=N/NC.F, energy change 12.8 ± 0.6 kcal/mol   barrier 56.6 ± 0.6 kcal/mol
* C/N=[NH+]/[C-](C)C(C)F, energy change 22.1 ± 0.6 kcal/mol   barrier 69.2 ± 0.6 kcal/mol
* C.C/N=N/[C]C(C)F, energy change 45.5 ± 0.6 kcal/mol   barrier 85.3 ± 0.6 kcal/mol

---

Reactions of CSNC(C)(F)CBr
* CSN/C(C)=C\Br.F, energy change 17.2 ± 0.6 kcal/mol   barrier 39.9 ± 0.6 kcal/mol
* CS/N=C(\C)CBr.F, energy change 9.9 ± 0.6 kcal/mol   barrier 42.0 ± 0.6 kcal/mol
* C=C(CBr)NSC.F, energy change 17.3 ± 0.6 kcal/mol   barrier 42.7 ± 0.6 kcal/mol
* CS/N=C(/C)CBr.F, energy change 11.7 ± 0.6 kcal/mol   barrier 48.5 ± 0.6 kcal/mol
* C=S.CC(N)(F)CBr, energy change 17.0 ± 0.6 kcal/mol   barrier 64.0 ± 0.6 kcal/mol
* CS[NH2+]C(C)(F)[CH-]Br, energy change 68.8 ± 0.6 kcal/mol   barrier 77.9 ± 0.6 kcal/mol
* CBr.CS/N=C(/C)F, energy change 17.5 ± 0.6 kcal/mol   barrier 103.0 ± 0.6 kcal/mol
* C.CS/N=C(\F)CBr, energy change 16.5 ± 0.6 kcal/mol   barrier 105.3 ± 0.6 kcal/mol

---

Reactions of CC(C)=CNN.CO[C-]1[S+]2OC12Cl
* CO[C@H]1SO[C@]1(Cl)C(C)(C)/C=N/N, energy change -40.9 ± 0.9 kcal/mol   barrier 25.1 ± 0.9 kcal/mol
* CO[C@]1(C(C)(C)/C=N/N)SO[C@@H]1Cl, energy change -40.4 ± 0.9 kcal/mol   barrier 28.1 ± 0.9 kcal/mol